Addition, calculated (gas phase, electronic energies; relative to separate molecules; closed-shell steps only)

barrier, reaction energy in kJ/mol
- N=CCC=C=O.[C]1N=CC=CO1 → N=CC/C=C(/[O-])C1=[N+]=CC=CO1: 10 ± 4, -129 ± 9
- C=NCN(C)S.NC/C(N)=C\O → CN(S)CNCC(N)(C=O)CN: 88 ± 4, -112 ± 4
- C=CC=[N+]=[SiH-].CC(=C=O)N=O → C=C/C=N\[Si-]=[N+](\O)C(C)=C=O: 105 ± 9, -179 ± 3
- CNNC#CN.P[SiH]1CC1 → CNNC([C]N)[Si]1(P)CC1: 111 ± 3, -81 ± 3
- CSc1ccco1.[CH2-][S+](C)C → CSC1(C[S+](C)C)C=C[CH-]O1: 128 ± 3, +108 ± 3
- C=C1COC=N1.CC(N)/C=C/S → C[C@@H](N)/C=C/S[C@@]1(C)COC=N1: 134 ± 9, -98 ± 4
- NC1=CCOC1.SC1C=NCO1 → N[C@@]1([C@H]2N=CO[C@@H]2S)CCOC1: 153 ± 4, -133 ± 4
- C=C1CPC1=S.CCC1(O)CO1 → CC[C@@]1(O)O[C@H]1SC1=C(C)CP1: 186 ± 4, -100 ± 4
- C=CC(O)(F)S.C[SiH]1SC1=S → C[C@@H](SC1=[Si](C)S1)[C@@](O)(F)S: 195 ± 9, -17 ± 3
- BrC1CN=CS1.O=CON=S → S=NOCO[C@@H]1N=C[C@H](Br)S1: 212 ± 3, +5 ± 3
- C=C=CC(N)S.N[SiH2]NC=O → C=C[C@@H](O/C=N\[SiH2]N)[C@@H](N)S: 220 ± 3, -38 ± 3
- C=CCBC.CC/N=C(/N)S → CBCC(C)N/C(S)=N/CC: 253 ± 3, -88 ± 3
- CSc1ccco1.[CH2-][S+](C)C → [CH2-][S+](C)CC1C=CC(SC)O1: 270 ± 4, -25 ± 3
- C=CC1CCP1.N#CC1CN1 → C=C[C@@H]1CCP1/N=C/[C@@H]1CN1: 293 ± 3, -68 ± 3
- C#C/C(F)=C/N.Cl[C@@H]1CO[C@@H]1Br → NCC(F)=C=C[C@H]1O[C@H](Br)[C@@H]1Cl: 294 ± 4, -85 ± 4